Easiest reactions found, calculated (gas phase, no zero-point energy; products apart; from a machine-learned potential, ±1.2 kJ/mol)

Start: OC(O)=S
- O=C(O)S: activation energy 130 kJ/mol   energy change -21 kJ/mol
- O.O=C=S: activation energy 199 kJ/mol   energy change -34 kJ/mol